Calculated barriers (gas phase, no zero-point energy; ±0.6 kcal/mol)

C/C=N\[C@H]1CC[C@@H]1O

| product | barrier (kcal/mol) | kind |
|---|---|---|
| CC/N=C/CCC=O | 51.5 |  |
| C/C=N\CCCC=O | 76.5 |  |